Reactions found by calculation (gas phase, no zero-point energy; reactants and products apart)

reactant: C[C@H]1O[C@@H:1]2[O:2][N:3]1[C@H:4]2C
product: CC(O[CH:1]=[O:2])/[N:3]=[CH:4]/C
bonds: broken C1-C4, O2-N3
reaction energy: -61.9 ± 0.6 kcal/mol
barrier: 25.7 ± 2.1 kcal/mol

reactant: CSC[C:2](Cl)=[CH2:1].NNC(=[O:3])[OH:4]
product: CSC[C:2](Cl)([CH3:1])[O:3]C(NN)=[O:4]
bonds: broken O4-H5; formed C1-H5, C2-O3
reaction energy: -15.4 ± 0.8 kcal/mol
barrier: 35.0 ± 0.8 kcal/mol

reactant: CSC[C:2](Cl)=[CH2:1].N[NH:3]C(O)=[O:4]
product: CSC[C:2](Cl)([CH3:1])[O:4]/C(O)=[N:3]\N
bonds: broken N3-H5; formed C1-H5, C2-O4
reaction energy: 5.1 ± 0.8 kcal/mol
barrier: 48.7 ± 0.8 kcal/mol

reactant: CSC[C:2](Cl)=[CH2:1].NN[C:3](=O)[OH:4]
product: CSC[C:2](Cl)([CH2:1][C:3](=O)NN)[OH:4]
bonds: broken C3-O4; formed C1-C3, C2-O4
reaction energy: -18.8 ± 0.8 kcal/mol
barrier: 67.1 ± 0.8 kcal/mol

reactant: CSCC(Cl)=[CH2:1].NN[C:2](O)=[O:3]
product: CSC/C(Cl)=[CH:1]/[C:2](O)(NN)[OH:3]
bonds: broken C1-H4; formed C1-C2, H4-O3
reaction energy: 11.0 ± 0.8 kcal/mol
barrier: 68.4 ± 0.8 kcal/mol

reactant: Cl[NH:1]C1CO1.N[C:2](C1C=N1)=[O:3]
product: N[C@:2]([C@H]1C=N1)([N:1](Cl)[C@@H]1CO1)[OH:3]
bonds: broken N1-H4; formed N1-C2, H4-O3
reaction energy: 3.8 ± 0.8 kcal/mol
barrier: 37.6 ± 0.8 kcal/mol

reactant: S=NS[CH:2]([NH2:1])[Cl:3]
product: S=NS[CH:2]=[NH:1].[ClH:3]
bonds: broken N1-H4, C2-Cl3; formed Cl3-H4
reaction energy: 14.4 ± 2.0 kcal/mol
barrier: 25.0 ± 2.0 kcal/mol

reactant: Cl[CH:2]([NH2:1])[S:3]N=[S:4]
product: Cl[CH:2]=[NH:1].N(=[S:3])[SH:4]
bonds: broken N1-H5, C2-S3; formed S4-H5
reaction energy: 19.4 ± 2.0 kcal/mol
barrier: 31.4 ± 2.1 kcal/mol

reactant: ClC(S[N:2]=[S:3])[NH2:1]
product: ClC1S[NH:2][S:3][NH:1]1
bonds: broken N1-H4; formed N1-S3, N2-H4
reaction energy: -10.6 ± 2.0 kcal/mol
barrier: 43.7 ± 2.0 kcal/mol